Addition, calculated (gas phase, no zero-point energy; relative to separate molecules; closed-shell steps only)

reaction energy in kJ/mol
- C=NCCN.CCO → CCOCNCCN: -51 ± 2
- C=NCC(=O)OC.O=[O+][O-] → C=NC(OOO)C(=O)OC: -194 ± 3
- C=CO.C=NCC#N → CN(CC#N)CC=O: -94 ± 2
- C=NCc1ccco1.c1cc[nH]c1 → C=N/C=C1/OC=C[C@H]1[C@H]1CC=CN1: +43 ± 4
- C=NCC(F)(F)F.Oc1ccccc1 → O[C@@H]1C=C[C@@H](/C=N\CC(F)(F)F)C=C1: +58 ± 4
- C=NC.CNC → CNCN(C)C: -74 ± 2
- C/N=C/COC.c1ccoc1 → C=N[C@H](COC)[C@H]1C=COC1: -22 ± 3
- C/N=C/C(N)=O.c1c[nH]cn1 → C/N=C/C(=N)OC1CN=CN1: +56 ± 3
- C=C(C)/C=N/C.NN → C/N=C/C(C)CNN: -61 ± 2
- C=NCN.CC(=O)O → CC(=O)OCNCN: -64 ± 2